Calculated reactions, lowest barriers found (gas phase, no zero-point energy; ±1.5 kJ/mol)

product, barrier, reaction energy (kJ/mol)

# O/C=C/NO
[O-]/[NH+]=C\CO	146	-18
N=CC(O)O	165	-183
OC/C=N/O	226	-53
O=CCNO	250	-37
[O-]/[NH+]=C/CO	288	0